Computed activation energies (gas phase, electronic energies; relative to separate molecules; closed-shell steps only)

# C[C@@H]1C[C@@](N)(O)O[C@]1(Br)CF
  C[C@H](CC(N)=O)[C@@](O)(Br)CF   barrier 1.27 ± 0.03 eV
  C[C@H](CC(=N)O)[C@@](O)(Br)CF   barrier 1.74 ± 0.03 eV
  C[C@@H]1CC(=O)O[C@]1(Br)CF.N   barrier 1.75 ± 0.03 eV  (loss of ammonia)
  C[C@@H]1CC(=N)O[C@]1(Br)CF.O   barrier 2.27 ± 0.03 eV  (loss of water)

# COC(OC)=C(C)/C=N/N
  COC(=O)C(C)(C)/C=N/N   barrier 1.86 ± 0.09 eV  ([1,3] shift of a group)
  COC1(OC)C(C)=CN1N   barrier 1.89 ± 0.03 eV  (ring closure (ring of 4))
  COC(=O)/C(C)=C\N(C)N   barrier 2.10 ± 0.04 eV  ([1,5] shift of a group)
  COC1(/C(C)=C\NN)CO1   barrier 2.65 ± 0.03 eV
  COC(OC)=C(C)C#N.N   barrier 2.69 ± 0.03 eV  (loss of ammonia)
  COC(OC)=C(C)CN=N   barrier 3.11 ± 0.03 eV  ([1,3] hydrogen shift)
  COC(OC)=C(C)[CH-][NH+]=N   barrier 3.74 ± 0.03 eV

# C=C(OCO)C(C)(C)CCC
  C=C(O)C(C)(C)CCC.C=O   barrier 2.15 ± 0.02 eV  (loss of formaldehyde)
  CC1(C)CCCC1(C)OCO   barrier 4.16 ± 0.02 eV

# CN[C@@H]1O[C@H](OC)CC[Si@H]1C
  CNC(=O)[SiH](C)CCCOC   barrier 3.38 ± 0.03 eV
  C=[SiH]CCC(OC)OCNC   barrier 4.20 ± 0.03 eV

# CCC1COCC1=S
  C=C.SC1=CCOC1   barrier 2.20 ± 0.03 eV  (loss of ethylene)
  CCC1=C(S)COC1   barrier 2.25 ± 0.02 eV
  C/C=C/COCC=S   barrier 2.38 ± 0.02 eV
  CCC1=C([S-])C[OH+]C1   barrier 2.73 ± 0.02 eV  (hydrogen shift)
  CC[C@@H]1C=[O+]C[C@H]1[S-]   barrier 2.80 ± 0.02 eV  (hydrogen shift)
  CCC(C)C(=S)C=O   barrier 3.83 ± 0.09 eV

# C=C1OC1(CO)N=C=O
  O=C1CC(=O)C(CO)=N1   barrier 1.06 ± 0.03 eV  ([3,3] sigmatropic shift)
  C=C1OC(=O)N=C1CO   barrier 1.08 ± 0.03 eV  ([1,3] shift of a group)
  C=C1OC12COC(O)=N2   barrier 2.32 ± 0.03 eV
  C=C1OC12COC(=O)N2   barrier 2.94 ± 0.03 eV

# CC/C(C)=N/[SiH2]ON
  CC/C(C)=N/O[SiH2]N   barrier 1.80 ± 0.09 eV
  CCC1(C)NO[SiH2]N1   barrier 2.36 ± 0.02 eV

# N#C[C@@]12OO[C@@H](C=C1O)S2
  N#C[C@@]12OOC=C[C@]1(O)S2   barrier 0.94 ± 0.03 eV  ([1,3] shift of a group)
  N#CC1=C(O)[C@H]2S[C@H]2OO1   barrier 1.42 ± 0.09 eV  ([1,3] shift of a group)
  N=C=C1OOC(C=C=O)S1   barrier 1.96 ± 0.03 eV
  N#CC1(OO)S[C]C=C1O   barrier 2.91 ± 0.03 eV

# C/C=C/OC(F)SNOC
  C/C=C/SNOC.O=CF   barrier 2.71 ± 0.03 eV
  CC[C@@H]1O[C@@H](F)SN1OC   barrier 2.76 ± 0.03 eV

# C[C@]12[C@@H]([C@@H]1O)[C@@]2(Br)C#N
  C[C@@H]1[C@@H](C=O)[C@@]1(Br)C#N   barrier 1.75 ± 0.03 eV
  C[C@]1(C=O)C[C@@]1(Br)C#N   barrier 1.81 ± 0.03 eV

# CS[C@@H]1CCC(=S)O[C@@H]1N
  CSC(C=N)CCC(=O)S   barrier 1.16 ± 0.03 eV
  CS[C@@H]1CC[C@]2(S)N[C@H]1O2   barrier 2.31 ± 0.03 eV
  CS[C@@H]1CC=C(S)O[C@@H]1N   barrier 2.44 ± 0.03 eV  ([1,3] hydrogen shift)
  CSC(CCC=S)C(N)=O   barrier 2.48 ± 0.03 eV
  CS[C@H](CC=C=S)[C@@H](N)O   barrier 3.30 ± 0.03 eV
  CS.NC1C=CCC(=S)O1   barrier 3.36 ± 0.03 eV  (loss of methanethiol)

# CNC1=NCS1.N#CCC(=N)Cl
  C/N=C1/SCN1C(N)(Cl)CC#N   barrier 1.38 ± 0.04 eV  (addition)
  CN(C1=NCS1)C(N)(Cl)CC#N   barrier 1.96 ± 0.04 eV  (addition)
  C/N=C1/SCN1/N=C/CC(=N)Cl   barrier 2.58 ± 0.04 eV  (addition)